Computed activation energies (gas phase, electronic energies; relative to separate molecules; closed-shell steps only)

**CCOCC(C)(O)NPN**
* CCOCC(C)(O)[NH2+]P[NH-], Ea = 48.8 ± 0.7 kcal/mol  ([1,3] hydrogen shift)
* CCOCC(C)=O.NPN, Ea = 50.1 ± 0.7 kcal/mol
* CCOC/C(C)=N\PN.O, Ea = 61.7 ± 0.7 kcal/mol  (loss of water)
* C=C.CC(O)(CO)NPN, Ea = 73.4 ± 0.7 kcal/mol  (loss of ethylene)
* C.CCOCC(=O)NPN, Ea = 80.0 ± 0.7 kcal/mol  (loss of methane)
* C/C(O)=N\PN.[CH2-][OH+]CC, Ea = 87.1 ± 0.7 kcal/mol
* C.CCOC/C(O)=N/PN, Ea = 99.1 ± 2.2 kcal/mol  (loss of methane)


**NOC=C=O**
* [O-]C1=C[NH2+]O1, Ea = 55.6 ± 2.0 kcal/mol
* [NH3+]OC#C[O-], Ea = 58.2 ± 0.4 kcal/mol  ([1,3] hydrogen shift)
* O=C1CON1, Ea = 63.8 ± 0.4 kcal/mol


**CC(=O)[SiH2]N.CCC(F)BO**
* CC[C@H](F)B(O)O[C@H](C)[SiH2]N, Ea = 14.8 ± 0.8 kcal/mol  (addition)


**ClCC1=NCC1.OC1=NSCC1**
* ClCC1=NCC1.O=C1CCSN1, Ea = 10.4 ± 0.8 kcal/mol  (hydrogen shift, carried by another molecule)


**C/C=C(N)\C=C\NC(C)C**
* C=C/C(N)=C\CNC(C)C, Ea = 42.8 ± 0.8 kcal/mol  ([1,5] hydrogen shift)
* C/C=C(/N)CC=N.C=CC, Ea = 60.0 ± 0.7 kcal/mol  (loss of propene)
* CC(C)NC[C@H]1C(=N)[C@@H]1C, Ea = 74.0 ± 2.1 kcal/mol
* C/C=C([NH3+])\[C-]=C\NC(C)C, Ea = 75.4 ± 0.7 kcal/mol  ([1,3] hydrogen shift)
* C/C=C(N)\C=C\N.C=CC, Ea = 82.7 ± 0.7 kcal/mol  (loss of propene)


**C=C=NC(C)=N.CN/N=C/CN**
* C=C1N=C(C)NN(NC)C1CN, Ea = 18.2 ± 0.8 kcal/mol  ([4+2] cycloaddition)
* C=C/N=C(/C)NCN/N=C/CN, Ea = 43.5 ± 0.9 kcal/mol  (addition)


**C=CC1(C)CN=CN1**
* CC1=CCN(C=N)C1, Ea = 57.6 ± 0.6 kcal/mol  ([3,3] sigmatropic shift)
* CC12CCN(C=N1)C2, Ea = 67.5 ± 0.6 kcal/mol
* C[C@]12C=N[C@H](CC1)N2, Ea = 69.6 ± 0.6 kcal/mol
* C=N/C=N\C(C)=C/C, Ea = 70.3 ± 0.6 kcal/mol
* C[C@H]1[C@@H]2N=CN[C@]12C, Ea = 76.7 ± 2.1 kcal/mol
* C=CC(=C)C/N=C\N, Ea = 79.5 ± 0.6 kcal/mol


**C[C@]12C[C@H]1C2=N.ClC1=CCSS1**
* C[C@]12C[C@H]1[C@@H]1CSS[C@]1(Cl)C2=N, Ea = 47.9 ± 0.8 kcal/mol